Computed reactions, easiest found (gas phase, no zero-point energy; products apart; closed-shell steps only)

reaction, reaction energy, barrier (kJ/mol)
CC1(S)CCCCC1(N)N -> CC1(S)CCCCC1=N.N | 47 ± 3 | 235 ± 3
CC1(S)CCCCC1(N)N -> CC(S)CCCCC(=N)N | 34 ± 3 | 327 ± 3
CC1(S)CCCCC1(N)N -> CC(=S)CCCCC(N)N | 82 ± 3 | 328 ± 3
CC1(S)CCCCC1(N)N -> CCCCC(N)(N)C(C)=S | 76 ± 3 | 334 ± 3
CC1(S)CCCCC1(N)N -> C[C@H]1[C@@H](S)CCCC1(N)N | 6 ± 3 | 334 ± 3
CC1(S)CCCCC1(N)N -> C.NC1(N)CCCCC1=S | 68 ± 3 | 367 ± 9